Computed reactant, transition state and product (gas phase, electronic energies; ±0.03 eV)

C=C[C@@](C)(O)[C@@H](C)P → C[C@@H]1P[C@H](C)[C@]1(C)O

21
reactant, positions in Å
C 1.73 -2.08 0.21
C 1.45 -0.82 -0.14
C 0.06 -0.29 -0.41
C -0.09 -0.09 -1.91
O -0.94 -1.24 -0.07
C -0.15 1.04 0.36
C -1.44 1.76 -0.04
P -0.15 0.91 2.22
H 0.95 -2.81 0.33
H 2.75 -2.39 0.37
H 2.25 -0.10 -0.27
H -1.10 0.21 -2.16
H 0.60 0.68 -2.27
H 0.13 -1.02 -2.42
H -0.87 -1.42 0.87
H 0.70 1.68 0.12
H -1.39 2.13 -1.06
H -1.62 2.61 0.61
H -2.29 1.08 0.04
H 0.70 -0.21 2.37
H -1.33 0.14 2.34

21
transition state, 2.15 eV above the reactant
C 1.53 -1.81 0.83
C 1.45 -0.82 -0.24
C 0.12 -0.27 -0.59
C 0.11 0.17 -2.05
O -0.91 -1.24 -0.46
C -0.23 0.99 0.34
C -1.67 1.47 0.12
P 0.14 0.76 2.15
H 0.96 -2.71 0.60
H 2.55 -2.08 1.09
H 2.32 -0.25 -0.53
H -0.85 0.61 -2.33
H 0.90 0.90 -2.22
H 0.28 -0.69 -2.69
H -0.99 -1.47 0.47
H 0.47 1.76 0.01
H -1.88 1.63 -0.93
H -1.83 2.41 0.65
H -2.37 0.73 0.50
H 1.04 -1.38 1.74
H -1.17 1.03 2.60

21
product, -0.36 eV relative to the reactant
C 1.56 -1.82 0.80
C 1.13 -0.40 0.46
C -0.11 -0.21 -0.45
C 0.13 -0.25 -1.94
O -1.11 -1.19 -0.20
C -0.51 1.17 0.14
C -1.97 1.56 0.11
P 0.30 0.67 1.76
H 1.85 -2.36 -0.10
H 2.41 -1.81 1.48
H 1.96 0.15 0.02
H -0.79 -0.03 -2.48
H 0.89 0.48 -2.22
H 0.47 -1.24 -2.23
H -1.28 -1.23 0.75
H 0.10 1.93 -0.35
H -2.34 1.63 -0.91
H -2.12 2.53 0.59
H -2.59 0.83 0.63
H 0.75 -2.37 1.28
H 1.25 1.69 1.94

Changing bonds at start, saddle and product (Å; atoms numbered as listed): P8–H20 1.41, 2.35, 3.10; C1–H20 3.03, 1.12, 1.09; C2–P8 3.33, 3.14, 1.88


CSCC(OCl)SCF → CSCC(Cl)OSCF

17
reactant, positions in Å
C 0.11 -2.66 0.82
S 0.12 -2.08 -0.88
C 1.11 -0.59 -0.66
C 0.30 0.59 -0.13
O 1.15 1.60 0.43
Cl 1.74 1.08 1.94
S -0.55 1.38 -1.49
C -1.75 2.36 -0.60
F -1.25 3.56 -0.16
H -0.37 -1.95 1.49
H 1.12 -2.86 1.17
H -0.46 -3.59 0.83
H 1.55 -0.34 -1.62
H 1.92 -0.80 0.03
H -0.43 0.27 0.62
H -2.57 2.57 -1.30
H -2.12 1.81 0.26

17
transition state, 1.58 eV above the reactant
C 0.12 -2.73 0.87
S 0.01 -2.15 -0.84
C 1.04 -0.68 -0.69
C 0.27 0.48 -0.12
O 0.90 1.66 0.10
Cl 1.38 0.55 2.24
S -0.16 1.80 -1.41
C -1.57 2.58 -0.58
F -1.49 3.93 -0.73
H -0.16 -1.95 1.57
H 1.13 -3.07 1.09
H -0.57 -3.57 0.96
H 1.45 -0.44 -1.67
H 1.86 -0.86 0.00
H -0.60 0.26 0.50
H -2.49 2.22 -1.05
H -1.51 2.32 0.48

17
product, -1.11 eV relative to the reactant
C 0.79 -3.01 1.34
S -0.04 -2.47 -0.17
C 0.71 -0.86 -0.47
C 0.01 0.30 0.20
O 0.54 1.54 -0.28
Cl 0.26 0.31 1.95
S -0.19 2.09 -1.66
C -1.48 3.09 -0.97
F -1.04 4.30 -0.50
H 0.42 -2.49 2.22
H 1.86 -2.86 1.25
H 0.59 -4.07 1.43
H 0.66 -0.70 -1.54
H 1.76 -0.87 -0.18
H -1.07 0.26 0.03
H -2.19 3.26 -1.78
H -1.96 2.56 -0.14

Bond lengths, start to saddle to product (Å; atoms in order): C4–S7 1.79, 1.89, 2.58; O5–Cl6 1.70, 2.46, 2.56; C4–Cl6 2.57, 2.61, 1.78; O5–S7 2.58, 1.85, 1.66


C[C@H](F)[C@]1(N=O)C[C@@]1(C)S → CC(=S)C/C(=N\O)C(C)F

20
reactant, positions in Å
C -1.83 1.37 -0.00
C -0.34 1.53 -0.01
F 0.10 1.80 -1.31
C 0.41 0.34 0.55
N 0.26 0.37 2.00
O 1.04 -0.32 2.62
C 1.69 -0.19 -0.04
C 0.47 -1.04 -0.15
C -0.20 -1.21 -1.49
S 0.31 -2.57 0.77
H -2.17 1.19 1.02
H -2.31 2.28 -0.37
H -2.14 0.53 -0.62
H -0.05 2.40 0.59
H 2.44 -0.47 0.68
H 2.03 0.30 -0.95
H -0.17 -0.29 -2.06
H 0.32 -1.99 -2.05
H -1.24 -1.52 -1.37
H 1.24 -2.33 1.70

20
transition state, 0.40 eV above the reactant
C -1.76 1.43 0.07
C -0.26 1.60 0.05
F 0.17 1.80 -1.26
C 0.51 0.44 0.65
N 0.33 0.32 1.97
O 0.97 -0.59 2.58
C 1.61 -0.28 -0.08
C 0.54 -1.25 -0.29
C -0.24 -1.26 -1.56
S 0.35 -2.61 0.75
H -2.08 1.29 1.10
H -2.24 2.32 -0.34
H -2.06 0.56 -0.51
H 0.02 2.50 0.60
H 2.41 -0.58 0.60
H 1.94 0.25 -0.97
H -0.26 -0.28 -2.03
H 0.25 -1.96 -2.24
H -1.26 -1.62 -1.40
H 0.92 -1.88 1.82

20
product, -1.03 eV relative to the reactant
C -1.62 1.48 -0.04
C -0.23 1.87 0.39
F 0.42 2.44 -0.70
C 0.58 0.70 0.87
N 0.83 0.70 2.13
O 1.50 -0.42 2.61
C 1.08 -0.30 -0.14
C 0.18 -1.50 -0.35
C -0.13 -1.83 -1.78
S -0.37 -2.40 0.89
H -2.17 1.07 0.80
H -2.15 2.36 -0.41
H -1.59 0.74 -0.84
H -0.25 2.61 1.19
H 2.05 -0.67 0.21
H 1.23 0.22 -1.08
H -0.60 -0.97 -2.26
H 0.81 -2.01 -2.32
H -0.77 -2.70 -1.86
H 1.09 -1.20 2.20

Changing bonds at start, saddle and product (Å; atoms numbered as listed): C4–C8 1.55, 1.94, 2.55; S10–H20 1.34, 1.42, 2.30; O6–H20 2.22, 1.50, 0.98